Calculated reactions (gas phase, electronic energies)

Start: C/C=C(/N)C(C)(C)Cl

| product | barrier (kJ/mol) |
|---|---|
| C=CC(N)=C(C)C.Cl | 178 ± 2 |
| CCC(=N)C(C)(C)Cl | 258 ± 2 |
| CC(C)Cl.CC=C=N | 471 ± 2 |

* * *

Start: CN1[C@H](N)[C@]2(C)CN12

| product | barrier (kJ/mol) |
|---|---|
| C=N[C@H](N)[C@]1(C)CN1 | 206 ± 9 |
| CNN1CC1(C)C=N | 233 ± 2 |
| C[NH+]1C(N)C2(C)[CH-]N12 | 244 ± 2 |
| C=C1CNN(C)C1N | 286 ± 2 |
| CC1CN1N(C)C=N | 296 ± 2 |

* * *

Start: CC(C)B(N)C(S)(Cl)CO

| product | barrier (kJ/mol) |
|---|---|
| CC(C)B(N)C(=S)CO.Cl | 185 ± 3 |
| CC(C)BN.OCC(=S)Cl | 262 ± 3 |
| CC(C)B(N)/C(Cl)=C\O.S | 282 ± 9 |
| CC(C)B(N)C(O)(Cl)CS | 304 ± 3 |
| C=O.CC(C)B(N)C(S)Cl | 392 ± 3 |

* * *

Start: C=CNC(C)(C)[SiH2]C(C)O

| product | barrier (kJ/mol) |
|---|---|
| C=C(C)[SiH2]C(C)O.CC=N | 214 ± 3 |
| C/C=N/C(C)(C)[SiH2]C(C)O | 263 ± 3 |
| CC1OCCNC(C)(C)[SiH2]1 | 288 ± 3 |
| C=C(C)[SiH2]C(C)O.C=CN | 312 ± 3 |
| CC1(O)CCNC(C)(C)[SiH2]1 | 437 ± 3 |